Isomers, calculated energies in kcal/mol (electronic energies, gas phase; best shapes found; machine-learned potential, ±0.6 kcal/mol)

CC(=N)CC(C)C=C=O < CC(=N)CC(C)C#CO < C/C(N)=C\C(C)C#CO
0.0, 31.0, 35.9

C=C(C)CC(Cl)CO < C=CCCC(Cl)CO < CC[C@@H]1C[C@@H](Cl)[C@H]1O < OCC(Cl)CC1CC1
0.0, 2.9, 3.6, 7.7

C/C(=C\C=S)[SiH2]C=N < C=C(/C=C/S)[SiH2]C=N < C=C(CC=S)[SiH2]C=N < N=C[SiH2][C@@H]1C[C@H]2S[C@@H]12 < N=C[SiH2]C1=CC(S)C1 < S[C@H]1C[C@]2(C1)N=C[SiH2]2
0.0, 1.2, 6.1, 9.5, 10.9, 12.6

C#CCC(Cl)C(C)=O < C#CC/C(Cl)=C/CO < C#CC[C@@H](Cl)[C@@H]1CO1
0.0, 16.2, 26.7

C=C1OC(=O)CC1Cl < C#CC(Cl)CC(=O)O < C#CC(CCl)C(=O)O < C#CC(Cl)C=C(O)O
0.0, 23.4, 24.0, 47.5

CCCC(Cl)c1ccco1 < CCC/C(Cl)=C/C=C\C=O < C[C@@H]1C[C@@H](Cl)[C@]12C=CCO2 < CCCC(Cl)C=C=CC=O < CC[C@@H]1[C@H](Cl)[C@@]12C=CCO2 < Cl[C@@H]1CCC[C@@H]2C=C[C@@H]1O2
0.0, 14.3, 22.1, 29.5, 32.3, 59.3